Computed reactions and their energies (gas phase, no zero-point energy; products apart; from a machine-learned potential, ±2 kJ/mol)

Start: C=NBC(ON=C)SC
  C=N[BH-]1C(SC)O[N+]1=C   ΔE 14 kJ/mol
  C=NBC=S.C=NOC   ΔE 173 kJ/mol
Start: OC(S)(Cl)C=S
  O=C(Cl)C(S)S   ΔE -59 kJ/mol
  O.S=CC(=S)Cl   ΔE 47 kJ/mol
  O=C(Cl)C=S.S   ΔE 31 kJ/mol
Start: CCC(C=S)C(C)=O
  C=C.CC(=O)/C=C/S   ΔE 101 kJ/mol
  C=CC(CS)C(C)=O   ΔE 7 kJ/mol
  CC/C(C=S)=C(\C)O   ΔE -20 kJ/mol
  CCC1=CSC1(C)O   ΔE 38 kJ/mol
  CC/C(=C\S)C(C)=O   ΔE -22 kJ/mol
  CCC1=C(C)OC1S   ΔE 90 kJ/mol
  CCC1=CSOC1C   ΔE 52 kJ/mol
  C/C=C\C=S.CC=O   ΔE 101 kJ/mol